Computed reactions and barriers (gas phase, electronic energies; products apart; ±3 kJ/mol)

CC([O:3][CH:2](C=[CH2:1])C(F)(F)F)=[NH:4] → CC(=[O:3])[NH:4][CH2:1]/C=[CH:2]/C(F)(F)F ([3,3] sigmatropic shift): broken C2–O3; formed C1–N4; Ea = 164 kJ/mol, ΔE = -71 kJ/mol

FC(F)(F)C(OC(=[NH:3])[CH3:4])[CH:2]=[CH2:1] → FC(F)(F)[C@H]1OC(=[CH2:4])[NH:3][C@H:2]1[CH3:1] (rearrangement): broken C4–H5; formed C1–H5, C2–N3; Ea = 247 kJ/mol, ΔE = -7 kJ/mol

C=[CH:1][CH:2](C(F)(F)F)[O:3]C(C)=[NH:4] → C=[C:1]=[CH:2]C(F)(F)F.CC(=[O:3])[NH2:4] (fragmentation): broken C1–H5, C2–O3; formed N4–H5; Ea = 251 kJ/mol, ΔE = +60 kJ/mol

C=CC(C(F)(F)F)[O:1][C:2](=N)[CH3:3] → C=CC(C(F)(F)F)[OH:1].N=[C:2]=[CH2:3] (fragmentation): broken O1–C2, C3–H4; formed O1–H4; Ea = 312 kJ/mol, ΔE = +155 kJ/mol

C=[CH:1][CH:2](C(F)(F)F)[O:3]C(C)=N → C=[C:1]=[CH:2]C(F)(F)F.CC(=N)[OH:3] (fragmentation): broken C1–H4, C2–O3; formed O3–H4; Ea = 365 kJ/mol, ΔE = +105 kJ/mol

N=C(OC(C(F)(F)F)[CH:2]=[CH2:1])[CH3:3] → N=C1O[C@H](C(F)(F)F)[C@H:2]([CH3:1])[CH2:3]1 (rearrangement): broken C3–H4; formed C1–H4, C2–C3; Ea = 406 kJ/mol, ΔE = -71 kJ/mol

C=CC[CH:2](C=[CH2:1])[O:3]C(C)=[NH:4] → C=CC/[CH:2]=C/[CH2:1][NH:4]C(C)=[O:3] ([3,3] sigmatropic shift): broken C2–O3; formed C1–N4; Ea = 158 kJ/mol, ΔE = -64 kJ/mol

CC(=N)O[CH:2](C=[CH2:1])[CH2:3]C=[CH2:4] → CC(=N)O/[CH:2]=C\[CH2:1][CH2:4]C=[CH2:3] ([3,3] sigmatropic shift): broken C2–C3; formed C1–C4; Ea = 189 kJ/mol, ΔE = +1 kJ/mol

C=C[CH:1]([O:2]C(C)=[NH:3])[CH2:4]C=C → C=C/[CH:1]=[CH:4]\C=C.CC(=[O:2])[NH2:3] (fragmentation): broken C1–O2, C4–H5; formed N3–H5; Ea = 198 kJ/mol, ΔE = -15 kJ/mol

C=[CH:4][CH2:3][CH:2](C=[CH2:1])OC(C)=N → C=[C:4]=[CH2:3].CC(=N)O/[CH:2]=C\[CH3:1] (fragmentation): broken C2–C3, C4–H5; formed C1–H5; Ea = 293 kJ/mol, ΔE = +141 kJ/mol

C=CCC(C=C)[O:1][C:2](=N)[CH3:3] → C=CCC(C=C)[OH:1].N=[C:2]=[CH2:3] (fragmentation): broken O1–C2, C3–H4; formed O1–H4; Ea = 341 kJ/mol, ΔE = +156 kJ/mol